Lowest calculated barriers found (electronic energies, gas phase; machine-learned potential, ±0.7 kcal/mol)

From C=C1N(C)BC1(C)N=O
- BN(C)C(=C)C(=C)N=O: ΔE = +7.7 kcal/mol, barrier 48.5 kcal/mol
- CN1B2[C@@](C)(N=O)[C@@]21C: ΔE = +49.8 kcal/mol, barrier 74.6 kcal/mol